O=C(O)CF with 6 partners: lowest computed barriers found (gas phase, electronic energies; reactants and products apart; closed-shell steps only; from a machine-learned potential, ±0.6 kcal/mol)

- hydroxyborane → OBOC(O)CF (barrier 15.4 kcal/mol, reaction energy -38.1 kcal/mol)
- performic acid → O=C(CF)OC(O)OO (barrier 17.5 kcal/mol, reaction energy 2.2 kcal/mol)
- hydrazoic acid → [N-]=[N+]=NC(O)(O)CF (barrier 29.3 kcal/mol, reaction energy -0.4 kcal/mol)
- hydrazine → NNC(O)(O)CF (barrier 32.4 kcal/mol, reaction energy -7.3 kcal/mol)
- ethanol → CCOC(O)(O)CF (barrier 37.3 kcal/mol, reaction energy -4.1 kcal/mol)
- trimethylphosphine → C.CP(C)OC(=O)CF (barrier 65.6 kcal/mol, reaction energy -9.3 kcal/mol)